Computed reactions and barriers (gas phase, no zero-point energy; products apart; machine-learned potential, ±0.6 kcal/mol)

CC(O)/C=C/[N:1]=C/[OH:2]>>CC(O)/C=C/[NH:1]C=[O:2]
broken O2-H3; formed N1-H3
Ea = 35.8 kcal/mol   reaction energy -10.1 kcal/mol

CC(O)/[CH:1]=C/N=[CH:2]/O>>C[C@H](O)[C@H:1]1C=N[C@@H:2]1O
formed C1-C2
Ea = 41.7 kcal/mol   reaction energy 17.4 kcal/mol

O/C=N/C=C/[CH:2]([CH3:1])[OH:3]>>O/C=N/C=C/[CH:2]=[CH2:1].[OH2:3]
broken C1-H4, C2-O3; formed O3-H4
Ea = 68.7 kcal/mol   reaction energy 10.5 kcal/mol

CC([OH:1])/[CH:2]=[CH:3]/N=C/O>>C[C@@H]1[O:1][C@@H:2]1[CH2:3]/N=C/O
broken O1-H4; formed O1-C2, C3-H4
Ea = 75.1 kcal/mol   reaction energy 14.5 kcal/mol